Calculated reaction energies (gas phase, no zero-point energy; reactants and products apart; closed-shell steps only; machine-learned potential)

From O=C1[C@H]2OCN[C@@]12F

| product | reaction energy (kcal/mol) | kind |
|---|---|---|
| [O-]C1=COC[NH+]=C1F | -9 ± 1 | ring opening |
| O=C(F)C1=COCN1 | -51 ± 1 |  |
| O=CNC1(F)C=C1O | -21 ± 1 |  |
| O[C@@]12[C@H]3OCN1[C@]32F | 24 ± 1 |  |

From CNC(O)/C=C/SC

| product | reaction energy (kcal/mol) | kind |
|---|---|---|
| CN.CS/C=C/C=O | 6 ± 1 | loss of methylamine |
| C/N=C\C=C\SC.O | 8 ± 1 | loss of water |
| C/N=C/C=C/SC.O | 5 ± 1 | loss of water |
| C=N.CSC/C=C\O | 16 ± 1 |  |
| CNC=C=CSC.O | 23 ± 1 | loss of water |
| C=CSC.CNC=O | -4 ± 1 |  |

From N/C=C(\Cl)Br.NC(=O)C1NO1

| product | reaction energy (kcal/mol) | kind |
|---|---|---|
| N=C[C@](Cl)(Br)[C@@](N)(O)[C@H]1NO1 | 1 ± 1 | addition |
| N=C(O[C@H](N)[C@@H](Cl)Br)[C@H]1NO1 | -3 ± 1 | addition |
| N=C[C@](Cl)(Br)[C@](N)(O)[C@@H]1NO1 | 1 ± 1 | addition |
| N=C(O[C@](Cl)(Br)CN)[C@@H]1NO1 | 5 ± 1 | addition |
| N=C(O[C@](Cl)(Br)CN)[C@H]1NO1 | 8 ± 1 | addition |

From C/C=N/C1=C(O)C1N

| product | reaction energy (kcal/mol) | kind |
|---|---|---|
| C/C=N/C([C]O)=C/N | -2 ± 1 | ring opening |
| CC/N=C1\C(=O)C1N | 0 ± 1 | [1,5] hydrogen shift |
| CC(N)/N=C1C=C\1O | -3 ± 1 | [1,5] shift of a group |
| C=C/N=C1/[C@H](N)[C@@H]1O | -4 ± 1 | [1,5] hydrogen shift |

From CC(C)(F)C(O)F

| product | reaction energy (kcal/mol) | kind |
|---|---|---|
| CC(C)(F)C=O.F | 13 ± 1 | loss of hydrogen fluoride |
| C=C(C)C(O)F.F | 19 ± 1 | loss of hydrogen fluoride |
| CC(C)=C(O)F.F | 19 ± 1 | loss of hydrogen fluoride |
| CC(C)(O)C(F)F | 2 ± 1 |  |
| CC(C)(F)C(=O)F.[H][H] | 20 ± 1 | loss of hydrogen |

From CSC(=N)ONO

| product | reaction energy (kcal/mol) | kind |
|---|---|---|
| CSC(N)=O.N=O | -19 ± 2 |  |
| CS.N=C=O.N=O | 1 ± 1 |  |
| CSC(=N)O.N=O | -3 ± 2 |  |

From CN(S)[C@H](F)[C@H]1C=N1

| product | reaction energy (kcal/mol) | kind |
|---|---|---|
| CN(S)/C=C/N=C/F | -23 ± 1 |  |
| CN1S[C@H]2N[C@H]2[C@H]1F | -21 ± 1 |  |

From CCC#CCC(=O)O

| product | reaction energy (kcal/mol) | kind |
|---|---|---|
| C=C=CCC.O=C=O | -5 ± 1 | loss of carbon dioxide |
| CCC#CC=C(O)O | 16 ± 1 | [1,3] hydrogen shift |
| CC#CCC.O=C=O | -8 ± 1 | loss of carbon dioxide |
| CCc1ccc(O)o1 | -11 ± 1 |  |
| CCC1=C=CC(O)O1 | 57 ± 1 |  |
| C=C=C=CC.O=CO | 36 ± 1 | loss of formic acid |

From C#CCC(=O)OC

| product | reaction energy (kcal/mol) | kind |
|---|---|---|
| C#C/C=C(/O)OC | 21 ± 1 | [1,3] hydrogen shift |
| C#C/C=C(\O)OC | 17 ± 1 | [1,3] hydrogen shift |
| C#CC=C=O.CO | 38 ± 1 | loss of methanol |
| COc1ccco1 | -11 ± 1 |  |
| C=C=CC(=O)OC | -4 ± 1 | [1,3] shift of a group |
| C=C1COC(=O)C1 | -31 ± 1 |  |
| COC1C=C=CO1 | 62 ± 1 |  |
| C#CC[C]O.C=O | 83 ± 1 | loss of formaldehyde |

From COCC#C[Si](C)(C)C

| product | reaction energy (kcal/mol) | kind |
|---|---|---|
| C=C=C[Si](C)(C)C.C=O | 13 ± 1 | loss of formaldehyde |
| C[Si](C)(C)C1=CCOC1 | -24 ± 1 |  |
| C#CCOC.C=[Si](C)C | 65 ± 1 |  |
| C[Si](C)(C)C=C1COC1 | -2 ± 1 |  |

From CC#CC#CCCF

| product | reaction energy (kcal/mol) | kind |
|---|---|---|
| C=CC#CC#CC.F | 10 ± 1 | loss of hydrogen fluoride |
| CC=C=C=C1CC1F | 21 ± 1 |  |
| CC(F)=C=C=C1CC1 | 17 ± 1 |  |
| CC#C/C=C1\CC1F | 11 ± 1 |  |
| C#CC#CC.C=CF | 27 ± 1 |  |

From CC(=O)OCC#CS(C)=O

| product | reaction energy (kcal/mol) | kind |
|---|---|---|
| CC(=O)OCC12C#S1(C)O2 | 36 ± 1 |  |
| CC(=O)OCC(C)=C=S=O | -17 ± 1 | [1,3] shift of a group |
| C[S+]1[C-]=C2COC(C)(O2)O1 | 47 ± 1 |  |
| C=C(O)OCC#CS(C)=O | 27 ± 1 | [1,3] hydrogen shift |